Isomers by computed energy, kcal/mol (gas phase, no zero-point energy; best shapes found; from a machine-learned potential)

BrC1=NSCC=C1  0.0
BrC1=CCSN[C]1  39.9 ± 0.5
BrC1=C=CCSN1  45.0 ± 0.5
BrC1C#CNSC1  69.5 ± 0.5
Br[S+]1C[CH-]C#CN1  101.2 ± 2.1

---

COC(=O)COC(F)(F)F  0.0
COC1(F)COC(F)(F)O1  4.7 ± 0.7
COCC(=O)OC(F)(F)F  8.3 ± 0.7
OC1(COC(F)(F)F)CO1  26.6 ± 0.7
CO/C(O)=C\OC(F)(F)F  27.6 ± 0.7

---

N#CCCNCF  0.0
CCN(C#N)CF  8.9 ± 0.5
C=NCCC(=N)F  10.9 ± 0.5
N=C1CCN1CF  14.5 ± 0.5
N=C=CCNCF  27.3 ± 0.5
NC1=CCN1CF  30.4 ± 0.5

---

CC(=O)COC(=O)COS(C)(=O)=O  0.0
CS(=O)(=O)OCC1(O)CC(=O)CO1  3.1 ± 0.9
CC1=COC(O)(COS(C)(=O)=O)O1  16.2 ± 0.9
CC(=O)CO/C(O)=C/OS(C)(=O)=O  25.4 ± 0.9
CC(=O)CO/C(O)=C\OS(C)(=O)=O  28.6 ± 0.9
C=S(=O)(O)OCC(=O)OCC(C)=O  49.6 ± 0.9
C=S1(=O)OCC(O)(OCC(C)=O)O1  54.5 ± 0.9

---

COC(=O)CC(F)(F)F  0.0
COC(=O)C(F)(F)CF  19.4 ± 0.6
CO/C(O)=C/C(F)(F)F  23.5 ± 0.6
CO/C(O)=C\C(F)(F)F  26.9 ± 0.6
C=C(OC)OC(F)(F)F  30.5 ± 0.6

---

C=C1/C(=C\C)[C@@H](C)[C@@H]1Br  0.0
C#C/C(=C\C)C(C)CBr  7.6 ± 0.6
C=C=C(C=C)C(C)CBr  9.4 ± 0.6

---

CCC1CC=COP1N  0.0
CC[C@@H]1C[C@@H](C=O)P1N  19.6 ± 0.6
CC/C(C/C=C\O)=P\N  32.8 ± 0.6
CCC(CCC=O)P=N  33.6 ± 0.6
CCC(C/C=C\O)P=N  39.8 ± 0.6

---

CC1=NN=C1C=N  0.0
CC12N=CC1=NN2  22.4 ± 0.5
CC1=NN2[C]C2N1  23.9 ± 0.5
CC12N=NC1=CN2  25.7 ± 0.5

---

CCC(=O)CC(C)C  0.0
CC(=O)CCC(C)C  0.6 ± 0.3
CC(C)/C=C/C(C)O  15.3 ± 0.3
C=CC(O)CC(C)C  19.2 ± 0.3
CC(C)C[C@@H]1O[C@H]1C  24.8 ± 0.3

---

CC(=N)/N=C(/[SiH3])CO  0.0
CNC1N=C([SiH3])CO1  0.3 ± 0.6
CC1N=C([SiH3])CON1  31.9 ± 0.6
C=C([SiH3])NC(C)N=O  45.8 ± 0.6
C=CNOCC(=N)[SiH3]  51.6 ± 0.6